Easiest reactions found, calculated (gas phase, electronic energies)

reactant: C=C=C1CC1(C)S
product: CC#CCC(C)=S
barrier: 111 ± 2 kJ/mol
reaction energy: -90 ± 2 kJ/mol

reactant: C=C=C1CC1(C)S
product: C=C(S)CC#CC
barrier: 159 ± 2 kJ/mol
reaction energy: -75 ± 2 kJ/mol

reactant: C=C=C1CC1(C)S
product: C=C=CCC(C)=S
barrier: 186 ± 2 kJ/mol
reaction energy: -79 ± 2 kJ/mol

reactant: C=C=C1CC1(C)S
product: C=CC(=C)C(C)=S
barrier: 202 ± 9 kJ/mol
reaction energy: -138 ± 2 kJ/mol

reactant: C=C=C1CC1(C)S
product: C=C=C(C)C(C)=S
barrier: 248 ± 2 kJ/mol
reaction energy: -108 ± 2 kJ/mol

reactant: C=C=C1CC1(C)S
product: CC1(S)CC#CC1
barrier: 290 ± 2 kJ/mol
reaction energy: 124 ± 2 kJ/mol